Dissociation: 5 computed examples (gas phase, electronic energies; products in contact)

barrier, reaction energy in kcal/mol
CCSC(Cl)(NO)OC | CCS/C(=[NH+]\O)OC.[Cl-] | 6.1 ± 0.6 | +4.4 ± 0.6
C[SiH2][C@](N)(Cl)[C@@](C)(O)F | C[SiH2]C(=[NH2+])C(C)(O)F.[Cl-] | 19.7 ± 0.6 | +14.7 ± 0.6
CC(N)(N)SP1OS1 | CC(N)=[NH2+].[S-]P1OS1 | 8.3 ± 0.6 | -11.5 ± 0.7
C=CC(N)C(=O)N=S | C=CC=[NH2+].O=C=N[S-] | 14.6 ± 2.1 | +7.8 ± 2.1
CSC([O-])S(C)(=O)=O | CS(=O)[O-].CSC=O | 3.3 ± 0.6 | -0.6 ± 0.6